Lowest calculated barriers found (gas phase, electronic energies; reactants and products apart; closed-shell steps only)

CC1=C2SON(C)N12.S=C1N=CNO1
- CN1OS[C@@]23[C@@H]4N=C(ON4)S[C@]2(C)N13: reaction energy -27.6 ± 1.0 kcal/mol, barrier 18.2 ± 1.0 kcal/mol
CN=C=C(F)CN(C)C
- C=C(F)/C(=N/C)N(C)C: reaction energy -20.0 ± 0.6 kcal/mol, barrier 47.2 ± 0.6 kcal/mol
- CN(C)CC(C)(F)C#N: reaction energy -38.7 ± 0.6 kcal/mol, barrier 52.0 ± 2.1 kcal/mol
- C=C(F)/C=N/C.C=NC: reaction energy -1.5 ± 0.6 kcal/mol, barrier 53.7 ± 0.7 kcal/mol
- C=N[C]C(F)CN(C)C: reaction energy 12.3 ± 0.6 kcal/mol, barrier 60.5 ± 0.6 kcal/mol
C=NC[C@@H](C)C[C@@H](Br)C=O
- Br.C=NCC(C)/C=C/C=O: reaction energy 17.1 ± 0.7 kcal/mol, barrier 57.8 ± 0.7 kcal/mol
- C=CCC(Br)C=O.C=NC: reaction energy 27.7 ± 0.7 kcal/mol, barrier 58.2 ± 0.7 kcal/mol
- C/C=C\C(Br)C=O.C=NC: reaction energy 26.8 ± 0.7 kcal/mol, barrier 58.9 ± 0.7 kcal/mol
- C=NCC(=C)C.O/C=C/Br: reaction energy 36.0 ± 0.7 kcal/mol, barrier 64.8 ± 0.7 kcal/mol
- C=NCC(C)C/C(Br)=C\O: reaction energy 9.7 ± 0.7 kcal/mol, barrier 72.4 ± 0.7 kcal/mol
- O=C[C@H](Br)C[C@@H]1CCNC1: reaction energy -9.1 ± 0.7 kcal/mol, barrier 97.6 ± 0.8 kcal/mol
CCC(O)(O)C1CO1
- CCC(=O)C1CO1.O: reaction energy 9.8 ± 0.3 kcal/mol, barrier 45.2 ± 0.3 kcal/mol
- CCC(O)(O)CC=O: reaction energy -22.6 ± 0.3 kcal/mol, barrier 63.8 ± 2.0 kcal/mol
- C/C=C(\O)C1CO1.O: reaction energy 17.3 ± 0.3 kcal/mol, barrier 72.4 ± 0.3 kcal/mol
- C/C=C(/O)C1CO1.O: reaction energy 19.3 ± 0.3 kcal/mol, barrier 76.2 ± 0.3 kcal/mol
- C[C@@H]1[C@@H](CO)C1(O)O: reaction energy 2.5 ± 0.3 kcal/mol, barrier 79.6 ± 0.3 kcal/mol